Easiest reactions found, calculated (gas phase, no zero-point energy; products apart; ±3 kJ/mol)

product, barrier, reaction energy (kJ/mol)

# C=C(N)C(=O)OC(C)=O
C=C(N)C(=O)O.C=C=O	164	107
CC(=O)OCC(N)=C=O	178	89
CC(=O)OC1(O)CC1=N	255	171
CC(=N)C(=O)OC(C)=O	292	1
C=C(O)OC(=O)C(=C)N	328	80